Lowest calculated barriers found (gas phase, no zero-point energy; relative to separate molecules; products apart, ions in contact; closed-shell steps only)

reaction, barrier, reaction energy (kJ/mol)
CC(=O)C=C=C1CCC(Cl)O1>>C=C(O)C=C=C1CCC(Cl)O1  283 ± 3  30 ± 3
CC(=O)C=C=C1CCC(Cl)O1>>C#C[C@@H]1CC[C@H](Cl)O1.C=C=O  315 ± 3  136 ± 3
C/C=N/N.C=C(Cl)N(C)P>>C=C(Cl)[N+](C)=P.CC[N-]N  142 ± 9  108 ± 9
C/C=N/N.C=C(Cl)N(C)P>>C=CN(N)C(C)(Cl)N(C)P  163 ± 3  -55 ± 3
CC/C([SiH3])=C(/C)O>>CCC([SiH3])C(C)=O  252 ± 2  -40 ± 2
CC/C([SiH3])=C(/C)O>>C.C=C([SiH3])C(C)=O  264 ± 2  40 ± 2
CC/C([SiH3])=C(/C)O>>CCC([SiH2-])C(C)=[OH+]  294 ± 9  134 ± 2
CC/C([SiH3])=C(/C)O>>C=C=C([SiH3])CC.O  340 ± 2  120 ± 2
CC/C([SiH3])=C(/C)O>>C.CCC([SiH3])=C=O  370 ± 2  41 ± 2
CC=C=C(/C=C/C)NC>>C=CC1=C(NC)C1CC  244 ± 3  68 ± 3
CC=C=C(/C=C/C)NC>>CC#C/C(=C/CC)NC  284 ± 3  2 ± 3
CC=C=C(/C=C/C)NC>>C=C/C=C(\C=C\C)NC  289 ± 3  -67 ± 3
CC=C=C(/C=C/C)NC>>C/C=C1\C(=N/C)CC1C  331 ± 9  -42 ± 3
CO[C@@]1(O)S[C@]1(C)N>>COC(=O)C(C)(N)S  59 ± 2  -89 ± 2
CO[C@@]1(O)S[C@]1(C)N>>CC(=[NH2+])C(=O)[S-].CO  185 ± 2  54 ± 3
CO[C@@]1(O)S[C@]1(C)N>>CSC(C)(N)C(=O)O  195 ± 2  -122 ± 2
CO[C@@]1(O)S[C@]1(C)N>>COC(O)(S)C(C)=N  214 ± 2  -12 ± 2
CO[C@@H]1OCC[C@H]1C>>CC1=COCC1.CO  285 ± 1  92 ± 1
CO[C@@H]1OCC[C@H]1C>>COCCC(C)C=O  311 ± 1  28 ± 1
CO[C@@H]1OCC[C@H]1C>>CO/C=C(\C)CCO  335 ± 1  69 ± 1
CO[C@@H]1OCC[C@H]1C>>COCC(C)CC=O  340 ± 1  28 ± 1
CO[C@@H]1OCC[C@H]1C>>C=C[C@@H](C)[C@@H](O)OC  352 ± 1  36 ± 1
CO[C@@H]1OCC[C@H]1C>>CCC(C)C(=O)OC  373 ± 8  -83 ± 1
Cc1c(NO)ocnc1=S>>C=C1C(=N)OC=NC1=S.O  176 ± 9  -84 ± 3
Cc1c(NO)ocnc1=S>>C#N.CC(=C=S)C(=O)NO  187 ± 3  77 ± 3
Cc1c(NO)ocnc1=S>>C[C@@H]1C(=S)N=CO[C@]12NO2  311 ± 3  53 ± 3
CNC(CN)CF>>C=C(CN)NC.F  276 ± 2  20 ± 2
CNC(CN)CF>>C/N=C/CCN.F  304 ± 2  25 ± 2
CNC(CN)CF>>C=C(CF)NC.N  310 ± 2  37 ± 2
CNC(CN)CF>>CNCC(N)CF  417 ± 2  1 ± 2
CNC(CN)CF>>C=N.CNCCF  423 ± 2  108 ± 2
CNC(CN)CF>>C/N=C\CN.CF  462 ± 2  102 ± 2